Calculated reactions, lowest barriers found (gas phase, electronic energies; products apart; from a machine-learned potential, ±2 kJ/mol)

{"reactant": "OC/C(=N\\O)C(F)F", "reactions_kj_mol": [{"product": "C=C(N=O)C(F)F.O", "barrier": 188, "reaction_energy": 114, "type": "loss of water"}, {"product": "C=O.O/N=C/C(F)F", "barrier": 395, "reaction_energy": 89, "type": "loss of formaldehyde"}]}